Lowest calculated barriers found (electronic energies, gas phase; relative to separate molecules; products apart, ions in contact; closed-shell steps only)

reaction, barrier, reaction energy (kcal/mol)
C#CC1(C#CC)CC(C)=C1C -> C#C/C(C#CC)=C(/C)C(=C)C | 34.5 ± 0.4 | -8.3 ± 0.4
C#CC1(C#CC)CC(C)=C1C -> C=C1C[C@]2(C#CC)C(=C)[C@]12C | 58.9 ± 0.6 | 1.5 ± 0.4
C=C(C#N)CP.NCCSC=S -> C=C(C#N)CPSCSCCN | 43.2 ± 0.8 | -27.2 ± 0.8
C=C(C#N)CP.NCCSC=S -> C=C(CP)C(=N)NCCSC=S | 61.7 ± 0.9 | -13.1 ± 0.8
C=C(C=O)CCl.C=CC(C)SN -> C[C@H](SN)[C@@H]1COC=C(CCl)C1 | 27.6 ± 0.8 | -28.1 ± 0.8
C=C(C=O)CCl.C=CC(C)SN -> C[C@H](SN)[C@@H]1CCC(CCl)=CO1 | 27.7 ± 0.8 | -29.5 ± 0.8
C=C(C=O)CCl.C=CC(C)SN -> C/C(=C\CC(C)(C=O)CCl)SN | 30.6 ± 0.8 | -26.1 ± 0.8
C=C(C=O)CCl.C=CC(C)SN -> C=C[C@H](C)SN[C@H](O)C(=C)CCl | 37.8 ± 0.8 | -10.8 ± 0.8
C=C(C=O)CCl.C=CC(C)SN -> C=C(C=O)[C@H](Cl)CC[C@H](C)SN | 85.9 ± 0.8 | -25.1 ± 0.8
CS[C@H]1C(=S)OC[C@@H]1C -> C=S.CC1C=C(S)OC1 | 47.4 ± 0.6 | 41.5 ± 0.6
CS[C@H]1C(=S)OC[C@@H]1C -> CS[C@H]1C(=O)SC[C@@H]1C | 66.6 ± 2.1 | -15.1 ± 0.6
CS[C@H]1C(=S)OC[C@@H]1C -> C=CCO/C(S)=C\SC | 71.4 ± 0.7 | 36.5 ± 0.6
CS[C@H]1C(=S)OC[C@@H]1C -> CSC(=C=S)C(C)CO | 80.5 ± 0.6 | 25.8 ± 0.6
CS[C@H]1C(=S)OC[C@@H]1C -> CS[C@@H](C=S)[C@@H](C)C=O | 83.1 ± 0.7 | 16.6 ± 0.6
N=C=C1CC(Cl)C=N1 -> N=C(Cl)C1=NC=CC1 | 39.6 ± 0.6 | -18.1 ± 0.6
N=C=C1CC(Cl)C=N1 -> Cl.N=C=C1C=CC=N1 | 43.4 ± 0.7 | 4.3 ± 0.6
N=C=C1CC(Cl)C=N1 -> Cl[C@H]1C=N[C@@]2(C=N2)C1 | 61.6 ± 0.6 | 12.9 ± 0.6
N=C=C1CC(Cl)C=N1 -> N=CC1=NC=C(Cl)C1 | 70.4 ± 0.6 | -14.0 ± 0.6
N=C=C1CC(Cl)C=N1 -> [NH+]#CC1=CC(Cl)C[N-]1 | 70.9 ± 0.6 | 45.5 ± 2.1
N=C=C1CC(Cl)C=N1 -> N=C1C2=N[C@H]1[C@H](Cl)C2 | 81.8 ± 0.6 | 77.2 ± 2.1
CCCOC(C)(F)O[SiH2]CO -> CCCOC(C)=O.O[SiH2]CF | 43.4 ± 0.8 | -0.8 ± 0.8
CCCOC(C)(F)O[SiH2]CO -> C=CC.CC(O)(F)O[SiH2]CO | 69.7 ± 0.8 | 13.7 ± 0.8
CCCOC(C)(F)O[SiH2]CO -> C=O.CCCOC(C)(F)[O+]=[SiH-].[H][H] | 75.1 ± 0.8 | 72.0 ± 0.8
CCCOC(C)(F)O[SiH2]CO -> C=C(F)O[SiH2]CO.CCCO | 78.3 ± 0.8 | 33.8 ± 0.8
C=NOC1=CCC=C1 -> C#N.O=C1C=CCC1 | 23.9 ± 0.6 | -40.0 ± 0.6
C=NOC1=CCC=C1 -> C=NOC1=CC=CC1 | 32.5 ± 0.6 | 0.6 ± 0.6
C=NOC1=CCC=C1 -> C#[NH+].[O-]C1=CCC=C1 | 79.9 ± 0.6 | 33.9 ± 2.1
COC1(CCl)SS1 -> COC(CCl)=S=S | 22.5 ± 0.5 | 6.3 ± 0.5
COC1(CCl)SS1 -> CSSC(=O)CCl | 68.1 ± 0.5 | -22.1 ± 0.5
COC1(CCl)SS1 -> COC(=S)SCCl | 71.6 ± 2.1 | -7.5 ± 0.5
C#C/C(=C\C=C\C)C(=C)O -> C=C(O)C1=C=CC(C)C=C1 | 39.1 ± 0.4 | 11.3 ± 0.4
C#C/C(=C\C=C\C)C(=C)O -> C=C=C=C/C=C/C.C=C=O | 61.7 ± 0.5 | 29.1 ± 0.4
CO/C(C)=C(/CCO)C(C)C -> CO[C@H](C)[C@@]1(C(C)C)CCO1 | 72.1 ± 0.4 | 6.8 ± 0.5
CO/C(C)=C(/CCO)C(C)C -> C/C=C(\CCO)C(C)C.C=O | 102.5 ± 0.5 | 12.2 ± 0.4
CCC(C)(CO)CF -> CCC(C)(F)CCO | 84.0 ± 0.6 | -3.6 ± 0.6
CCC(C)(CO)CF -> C=O.CCC(C)CF | 95.5 ± 0.6 | 20.4 ± 0.6
CCC(C)(CO)CF -> CC1(CO)CCC1.F | 95.6 ± 0.6 | 16.8 ± 0.6
CCC(C)(CO)CF -> C=C.CC(CO)CF | 113.1 ± 0.7 | 27.0 ± 0.6
C/C(C=S)=C\N.O=C(Cl)C1=NOO1 -> CC1=CS[C@]2(C(=O)Cl)OON2[C@H]1N | 9.7 ± 0.9 | -11.4 ± 0.9
C/C(C=S)=C\N.O=C(Cl)C1=NOO1 -> C[C@](C=N)(C=S)[C@@](O)(Cl)C1=NOO1 | 17.2 ± 0.9 | 1.2 ± 0.9
C/C(C=S)=C\N.O=C(Cl)C1=NOO1 -> C[C@](C=N)(C=S)[C@]1(C(=O)Cl)NOO1 | 40.1 ± 0.9 | 7.9 ± 0.9